Calculated reactions and barriers (gas phase, electronic energies; reactants and products apart; closed-shell steps only)

OB(O)C[CH:1]([OH:2])[CH2:3]C#[N:4]>>C(=[CH2:3])=[NH:4].OB(O)C[CH:1]=[O:2]
broken C1-C3, O2-H5; formed N4-H5
barrier 55.0 ± 0.6 kcal/mol, energy change 39.9 ± 0.6 kcal/mol

OC(C[C:2]#[N:3])[CH2:1][B:4](O)O>>OC1C[C:2](=[N:3][B:4](O)O)[CH2:1]1
broken C1-B4; formed C1-C2, N3-B4
barrier 64.4 ± 0.6 kcal/mol, energy change 13.2 ± 0.6 kcal/mol

N#C[CH2:3][CH:1](CB(O)O)[OH:2]>>N#C/[CH:3]=[CH:1]/CB(O)O.[OH2:2]
broken C1-O2, C3-H4; formed O2-H4
barrier 68.6 ± 0.6 kcal/mol, energy change 18.3 ± 0.6 kcal/mol

N#C[CH2:3][CH:1](CB(O)O)[OH:2]>>N#C[CH3:3].OB(O)C[CH:1]=[O:2]
broken C1-C3, O2-H4; formed C3-H4
barrier 85.4 ± 0.6 kcal/mol, energy change 12.0 ± 0.6 kcal/mol

N#CC[CH:1]([CH2:2]B(O)O)[OH:3]>>N#CC[CH:1]=[O:3].OB(O)[CH3:2]
broken C1-C2, O3-H4; formed C2-H4
barrier 95.1 ± 0.7 kcal/mol, energy change 22.4 ± 0.6 kcal/mol


NC=[C:1]=[CH2:2].c1c[cH:4]o[cH:3]1>>N/C=[C:1]1\[CH2:2][C@H:4]2C=C[C@@H:3]1O2
formed C1-C3, C2-C4
barrier 19.5 ± 0.6 kcal/mol, energy change -26.5 ± 0.6 kcal/mol

C=[C:1]=C[NH2:2].c1c[cH:3][cH:4]o1>>C=[C:1](C=[NH:2])[CH:3]1C=CO[CH2:4]1
broken N2-H5; formed C1-C3, H5-C4
barrier 42.1 ± 0.6 kcal/mol, energy change -22.7 ± 0.6 kcal/mol

N[CH:1]=C=[CH2:2].c1c[cH:3][cH:4]o1>>N[C@H:1](C#[CH:2])[C@H:3]1C=CO[CH2:4]1
broken C2-H5; formed C1-C3, H5-C4
barrier 44.3 ± 0.6 kcal/mol, energy change -4.3 ± 0.6 kcal/mol

N[CH:1]=C=[CH2:2].c1c[cH:3][cH:4]o1>>N[C@H:1](C#[CH:2])[C@@H:3]1C=CO[CH2:4]1
broken C2-H5; formed C1-C3, H5-C4
barrier 44.6 ± 0.6 kcal/mol, energy change -3.0 ± 0.6 kcal/mol

N[CH:1]=C=[CH2:2].c1c[cH:3][cH:4]o1>>N[C:1]#C[CH2:2][CH:3]1C=CO[CH2:4]1
broken C1-H5; formed C2-C3, H5-C4
barrier 45.5 ± 0.6 kcal/mol, energy change -5.3 ± 0.6 kcal/mol


C=[C:1]=Cc1ccnc[cH:2]1.[BrH:3]>>C=[CH:1]/C=C1/C=CN=C[CH:2]1[Br:3]
broken Br3-H4; formed C1-H4, C2-Br3
barrier 22.7 ± 2.1 kcal/mol, energy change -4.7 ± 0.8 kcal/mol

C=[C:1]=Cc1ccnc[cH:2]1.[BrH:3]>>C=[C:1](/C=C1/C=CN=C[CH2:2]1)[Br:3]
broken Br3-H4; formed C1-Br3, C2-H4
barrier 30.8 ± 0.7 kcal/mol, energy change -1.0 ± 0.7 kcal/mol

C(c1ccncc1)=[C:1]=[CH2:2].[BrH:3]>>C(/c1ccncc1)=[C:1](/[CH3:2])[Br:3]
broken Br3-H4; formed C1-Br3, C2-H4
barrier 36.9 ± 0.7 kcal/mol, energy change -30.9 ± 0.7 kcal/mol


C1=[CH:3]C[CH:4]=C1.OCCC=[C:1]=[CH2:2]>>OCC/C=[C:1]1\[CH2:2][C@H:3]2C=C[C@@H:4]1C2
formed C1-C4, C2-C3
barrier 20.0 ± 0.4 kcal/mol, energy change -39.1 ± 0.5 kcal/mol

C1=[CH:3]C[CH:4]=C1.OCCC=[C:1]=[CH2:2]>>OCC/C=[C:1]1/[CH2:2][C@@H:3]2C=C[C@H:4]1C2
formed C1-C4, C2-C3
barrier 22.4 ± 0.4 kcal/mol, energy change -40.6 ± 0.5 kcal/mol

C1=[CH:3]C[CH:4]=C1.C=[C:2]=[CH:1]CCO>>C=[C:2]1[C@@H:1](CCO)[C@H:4]2C=C[C@@H:3]1C2
formed C1-C4, C2-C3
barrier 24.8 ± 0.5 kcal/mol, energy change -38.5 ± 0.5 kcal/mol

C1=C[CH:2]=[CH:3]C1.C=C=C[CH2:1]CO>>C=C=C[C@@H:1](CO)[C@@H:2]1C=CC[CH2:3]1
broken C1-H4; formed C1-C2, H4-C3
barrier 48.0 ± 2.0 kcal/mol, energy change -18.6 ± 0.4 kcal/mol


C=[C:1]=CC(O)=[O:2].[BrH:3]>>C=[C:1](C=C(O)[OH:2])[Br:3]
broken Br3-H4; formed C1-Br3, O2-H4
barrier 10.6 ± 0.5 kcal/mol, energy change -10.5 ± 0.6 kcal/mol

C=C=C[C:1](O)=[O:2].[BrH:3]>>C=C=C[C:1](O)([OH:2])[Br:3]
broken Br3-H4; formed C1-Br3, O2-H4
barrier 19.8 ± 0.5 kcal/mol, energy change 6.7 ± 0.5 kcal/mol

C=[C:2]=[CH:1]C(=O)O.[BrH:3]>>C=[C:2]([CH2:1]C(=O)O)[Br:3]
broken Br3-H4; formed C1-H4, C2-Br3
barrier 38.2 ± 0.5 kcal/mol, energy change -29.1 ± 0.6 kcal/mol

O=C(O)C=[C:1]=[CH2:2].[BrH:3]>>O=C(O)/C=[C:1](/[CH3:2])[Br:3]
broken Br3-H4; formed C1-Br3, C2-H4
barrier 42.7 ± 0.5 kcal/mol, energy change -31.1 ± 0.6 kcal/mol

O=C(O)C=[C:1]=[CH2:2].[BrH:3]>>O=C(O)/C=[CH:1]/[CH2:2][Br:3]
broken Br3-H4; formed C1-H4, C2-Br3
barrier 43.0 ± 0.7 kcal/mol, energy change -31.6 ± 0.6 kcal/mol


C=[C:2]=[CH:1]P(C)C.CC[OH:3]>>C=[C:2]([CH2:1]P(C)C)[O:3]CC
broken O3-H4; formed C1-H4, C2-O3
barrier 46.0 ± 0.6 kcal/mol, energy change -32.6 ± 0.6 kcal/mol

C=[C:2]=[CH:1]P(C)C.CC[OH:3]>>C=[CH:2][CH:1](P(C)C)[O:3]CC
broken O3-H4; formed C1-O3, C2-H4
barrier 52.1 ± 0.6 kcal/mol, energy change -23.5 ± 0.6 kcal/mol

C=[C:2]=[CH:1]P(C)C.C[CH2:3][OH:4]>>C=[C:2]([CH:1](P(C)C)[CH2:3]C)[OH:4]
broken C3-O4; formed C1-C3, C2-O4
barrier 58.9 ± 0.6 kcal/mol, energy change -39.2 ± 0.6 kcal/mol

CC[OH:3].CP(C)C=[C:1]=[CH2:2]>>CC[O:3]/[C:1](=C\P(C)C)[CH3:2]
broken O3-H4; formed C1-O3, C2-H4
barrier 73.4 ± 0.7 kcal/mol, energy change -30.8 ± 0.6 kcal/mol


C/C(SC(=N)[OH:2])=[N:1]\C>>C/C(SC(=N)[O-:2])=[NH+:1]\C
broken O2-H3; formed N1-H3
barrier 3.8 ± 0.6 kcal/mol, energy change 3.1 ± 0.6 kcal/mol

C/C(=[N:1]\C)[S:2][C:3](O)=[NH:4]>>CC([NH:1]C)=[S:2].O[C:3]#[N:4]
broken S2-C3, N4-H5; formed N1-H5
barrier 23.8 ± 0.6 kcal/mol, energy change 17.3 ± 0.6 kcal/mol

C/N=C(\C)[S:1][C:2](=N)[OH:3]>>C/N=C(\C)[SH:1].N=[C:2]=[O:3]
broken S1-C2, O3-H4; formed S1-H4
barrier 53.7 ± 0.6 kcal/mol, energy change 6.1 ± 0.6 kcal/mol

C/N=C(\C)S[C:1](=[NH:2])[OH:3]>>C/N=C(\C)S[C:1]#[N:2].[OH2:3]
broken C1-O3, N2-H4; formed O3-H4
barrier 72.5 ± 0.6 kcal/mol, energy change 16.6 ± 0.6 kcal/mol


CC#CC=[C:1]=[CH2:2].O[N+](=[O:3])[O-:4]>>CC#C/C=[C:1]1\[CH2:2][O:3]N(O)[O:4]1
formed C1-O4, C2-O3
barrier 29.6 ± 0.7 kcal/mol, energy change -24.2 ± 0.7 kcal/mol

CC#CC=[C:1]=[CH2:2].O[N+](=[O:3])[O-:4]>>CC#C/C=[C:1]1/[CH2:2][O:4]N(O)[O:3]1
formed C1-O3, C2-O4
barrier 29.9 ± 0.7 kcal/mol, energy change -22.9 ± 0.7 kcal/mol

C=[C:2]=[CH:1]C#CC.O[N+](=[O:3])[O-:4]>>C=[C:2]1[CH:1](C#CC)[O:4]N(O)[O:3]1
formed C1-O4, C2-O3
barrier 30.1 ± 0.7 kcal/mol, energy change -18.5 ± 0.7 kcal/mol

C=C=C[C:1]#[C:2]C.O[N+](=[O:3])[O-:4]>>C=C=C[C:1]1=[C:2](C)[O:3]N(O)[O:4]1
formed C1-O4, C2-O3
barrier 32.0 ± 0.7 kcal/mol, energy change -22.9 ± 0.7 kcal/mol


FC(F)(F)OC[CH:1]([OH:2])[O:3]c1cccc[cH:4]1>>C1=CC(=[O:3])[CH2:4]C=C1.FC(F)(F)OC[CH:1]=[O:2]
broken C1-O3, O2-H5; formed C4-H5
barrier 48.2 ± 1.1 kcal/mol, energy change 33.4 ± 1.1 kcal/mol

FC(F)(F)O[CH2:2][CH:1](Oc1ccccc1)[OH:3]>>FC(F)(F)O/[CH:2]=[CH:1]/Oc1ccccc1.[OH2:3]
broken C1-O3, C2-H4; formed O3-H4
barrier 79.7 ± 1.1 kcal/mol, energy change 23.0 ± 1.1 kcal/mol

FC(F)(F)OCC(O[c:2]1cccc[cH:3]1)[OH:1]>>FC(F)(F)OCC1O[C@@H:2]2C=CC=C[C@H:3]2[O:1]1
broken O1-H4; formed O1-C3, C2-H4
barrier 88.0 ± 1.1 kcal/mol, energy change 35.8 ± 1.1 kcal/mol

FC(F)(F)O[CH2:2][CH:1](Oc1ccccc1)[OH:3]>>FC(F)(F)O[CH3:2].c1ccc(O[CH:1]=[O:3])cc1
broken C1-C2, O3-H4; formed C2-H4
barrier 96.7 ± 1.1 kcal/mol, energy change 5.7 ± 1.1 kcal/mol


CN(C)[CH:1]=C=[CH2:2].[CH2:3]=[PH:4]>>CN(C)[C:1]#C[CH2:2][PH:4][CH3:3]
broken C1-H5; formed C2-P4, H5-C3
barrier 14.7 ± 0.6 kcal/mol, energy change -27.7 ± 0.6 kcal/mol

CN(C)[CH:1]=C=[CH2:2].[CH2:3]=[PH:4]>>CN(C)[CH:1](C#[CH:2])[CH2:3][PH2:4]
broken C2-H5; formed C1-C3, H5-P4
barrier 21.1 ± 0.6 kcal/mol, energy change -22.2 ± 0.6 kcal/mol

C=[PH:3].CN(C)C=[C:1]=[CH2:2]>>C=[P:3][CH2:2]/[CH:1]=C\N(C)C
broken P3-H4; formed C1-H4, C2-P3
barrier 31.6 ± 0.7 kcal/mol, energy change -37.7 ± 0.6 kcal/mol

C=C=[CH:1][N:2](C)C.[CH2:3]=[PH:4]>>C=C=[CH:1][CH2:3][PH:4][N:2](C)C
broken C1-N2; formed C1-C3, N2-P4
barrier 33.0 ± 0.6 kcal/mol, energy change -35.0 ± 0.6 kcal/mol


COC[C:1](S)=[O:2].OC(O)[CH2:4]N=[CH2:3]>>COC[C:1](S)([OH:2])[CH2:3]/N=[CH:4]/C(O)O
broken C4-H5; formed C1-C3, O2-H5
barrier 48.8 ± 0.8 kcal/mol, energy change -9.6 ± 0.8 kcal/mol

CO[CH2:1]C(=O)S.OC(O)C[N:3]=[CH2:2]>>CO[CH:1](C(=O)S)[CH2:2][NH:3]CC(O)O
broken C1-H4; formed C1-C2, H4-N3
barrier 84.4 ± 0.9 kcal/mol, energy change -22.3 ± 0.8 kcal/mol


C=C1CC([NH:1]C)=[CH:2]O1>>C=C1C/C(=[N:1]\C)[CH2:2]O1
broken N1-H3; formed C2-H3
barrier 70.9 ± 0.6 kcal/mol, energy change -3.4 ± 0.6 kcal/mol

C=[C:1]1[CH2:2]C(NC)=C[O:3]1>>C=[CH:1]/[CH:2]=C(\C=[O:3])NC
broken C1-O3, C2-H4; formed C1-H4
barrier 88.6 ± 0.6 kcal/mol, energy change 0.3 ± 0.6 kcal/mol

C[NH:3]C1=[CH:4]O[C:2](=[CH2:1])C1>>C/[N:3]=C1/C[C@@:2]2([CH3:1])O[C@@H:4]12
broken N3-H5; formed C1-H5, C2-C4
barrier 90.6 ± 0.6 kcal/mol, energy change 23.7 ± 0.6 kcal/mol